Lowest calculated barriers found (gas phase, no zero-point energy; relative to separate molecules)

reactant: C/C(N)=C(/C)S.S=CN1CS1
product: CC(=S)C(C)(N)SCN1CS1
barrier: 11 ± 1 kcal/mol
reaction energy: -16 ± 1 kcal/mol

reactant: C/C(N)=C(/C)S.S=CN1CS1
product: C/C(S)=C(/C)NSCNC=S
barrier: 24 ± 2 kcal/mol
reaction energy: -35 ± 1 kcal/mol